Computed reactions and their energies (electronic energies, gas phase; reactants and products apart; closed-shell steps only; machine-learned potential, ±0.7 kcal/mol)

Reactant: CCCC(=O)/C(=C/OC)CN
Product: CCCC(=O)C(C)(C=O)CN
Reaction energy: -16.9 kcal/mol

Reactant: CCCC(=O)/C(=C/OC)CN
Product: C=N.CCCC(=O)/C=C\OC
Reaction energy: 24.5 kcal/mol

Reactant: CCCC(=O)/C(=C/OC)CN
Product: C=C(CN)C(=O)CCC.C=O
Reaction energy: 13.7 kcal/mol

Reactant: CCCC(=O)/C(=C/OC)CN
Product: C=N.CCCC(=O)/C=C/OC
Reaction energy: 20.9 kcal/mol

Reactant: CC#CC[SiH3].CC(N)O
Product: C/C(=C\C[SiH3])OC(C)N
Reaction energy: -25.1 kcal/mol

Reactant: CC#CC[SiH3].CC(N)O
Product: C/C=C(\C[SiH3])OC(C)N
Reaction energy: -29.2 kcal/mol

Reactant: CCNC(=C(F)F)C(C)C
Product: C/C=[NH+]/[C-](C(C)C)C(F)F
Reaction energy: 20.0 kcal/mol

Reactant: CCNC(=C(F)F)C(C)C
Product: C=C.CC(C)C(=N)C(F)F
Reaction energy: 9.6 kcal/mol

Reactant: O[C@@H]1OC[Si@@H](O)C[Si@H]1F
Product: O=C[Si@H](F)C[Si@H](O)CO
Reaction energy: 7.3 kcal/mol

Reactant: O[C@@H]1OC[Si@@H](O)C[Si@H]1F
Product: O[SiH]1C[O+]=CO[Si-](F)C1.[H][H]
Reaction energy: 38.2 kcal/mol